Substituent effects on [R]C=CCO (loss of water), calculated (gas phase, electronic energies; products apart; closed-shell steps only; lowest routes found)

R = carbamoyl: NC(=O)/C=C/CO → C=C=CC(N)=O.O

R,barrier / kJ/mol,reaction energy / kJ/mol
carbamoyl,324 ± 2,92 ± 2
difluoromethyl,324 ± 2,93 ± 2
trifluoromethoxy,325 ± 3,113 ± 3
bromo,326 ± 2,99 ± 1
4-pyridyl,329 ± 3,91 ± 3
chloromethyl,331 ± 2,95 ± 2
2-thienyl,332 ± 3,97 ± 3
methoxy,332 ± 1,111 ± 1
fluoromethyl,333 ± 2,94 ± 2
oxiranyl,334 ± 1,96 ± 1
hydroxymethyl,335 ± 1,92 ± 1
silyl,338 ± 1,81 ± 1
cyclopropyl,339 ± 1,93 ± 1
tert-butyl,340 ± 1,92 ± 1
trimethylsilyl,341 ± 2,77 ± 2
propynyl,341 ± 1,100 ± 1
2-oxopropyl,341 ± 1,95 ± 1
isopropyl,341 ± 1,93 ± 1
ethyl,342 ± 1,93 ± 1
methyl,342 ± 1,95 ± 1
methylthio,344 ± 2,98 ± 2